Easiest reactions found, calculated (gas phase, no zero-point energy; products apart, ions in contact; closed-shell steps only; from a machine-learned potential)

reaction, barrier, reaction energy (kcal/mol)
C#COC1(NC)C=C1C>>CNC1=C(C)C1C=C=O  8.0 ± 0.6  -35.7 ± 0.6
C=C(C)C(C)P1CO1>>C/C=C(/C)CCP=O  46.1 ± 0.6  -18.4 ± 0.6
C=C(C)C(C)P1CO1>>C=C(C)/C(C)=P/CO  57.6 ± 0.6  6.9 ± 0.6
C=C(C)C(C)P1CO1>>C1=PO1.CC=C(C)C  57.9 ± 0.6  48.9 ± 0.6
C=C(C)C(C)P1CO1>>C=C(C)C(C)PC=O  60.4 ± 2.1  -0.5 ± 0.6
C=C(C)/C(CCC(C)=O)=N/O>>CC(=O)CCC1=C(C)CN1O  45.2 ± 0.8  23.8 ± 0.8
C=C(C)/C(CCC(C)=O)=N/O>>C=C1CC/C(=N\O)C(C)CO1  58.2 ± 0.8  9.1 ± 0.8
C=C(C)/C(CCC(C)=O)=N/O>>CC1=CC/C(=N\O)C(C)CO1  58.8 ± 0.8  5.7 ± 0.8
C=C(C)/C(CCC(C)=O)=N/O>>C=C(C)/C(CC)=N/OC(C)=O  83.7 ± 0.8  -5.6 ± 0.8
C=C(C)/C(CCC(C)=O)=N/O>>C=C(C)C(=C)N=O.CC(C)=O  84.0 ± 0.8  42.2 ± 0.8
C/C=C(/C)C(=O)C(N)O>>C/C=C(/C)C(=O)C=O.N  40.3 ± 0.6  17.4 ± 0.6
C/C=C(/C)C(=O)C(N)O>>C/C=C(/C)[C@@]1(O)O[C@@H]1N  49.8 ± 0.6  18.6 ± 0.6
C/C=C(/C)C(=O)C(N)O>>CC1=C([C@@H](N)O)O[C@@H]1C  55.5 ± 0.6  23.4 ± 0.6
C/C=C(/C)C(=O)C(N)O>>C/C=C(/C)C(=O)C=N.O  59.5 ± 0.6  16.6 ± 0.6
C/C=C(/C)C(=O)C(N)O>>C/C=C(/C)[C@@]1(O)N[C@H]1O  65.8 ± 0.6  25.2 ± 0.6
N#CCC/C=N/O>>N#CCCC#N.O  62.9 ± 0.5  -30.3 ± 0.5
N#CCC/C=N/O>>N#CCCCN=O  76.3 ± 0.5  15.2 ± 0.5
N#CCC/C=N/O>>O=NC1CC[C]N1  82.5 ± 0.5  54.1 ± 0.5
CC(=O)OC/C(=N/O)Oc1ccccc1>>CC(=O)OC[C@@]1(N=O)O[C@H]2C=CC=C[C@@H]21  95.1 ± 1.1  69.0 ± 1.1
[BH3-][O+](C)CC=O>>BOC.C1CO1  47.9 ± 0.5  -10.2 ± 0.4
[BH3-][O+](C)CC=O>>BOCC=O.C  62.6 ± 0.5  -38.0 ± 0.4
[BH3-][O+](C)CC=O>>BOC.CC=O  62.8 ± 0.5  -36.5 ± 0.4
[BH3-][O+](C)CC=O>>C=O.C[O+]1[BH2-]C1  63.4 ± 0.5  16.3 ± 0.4
[BH3-][O+](C)CC=O>>[BH3-][O+](C)/C=C/O  69.4 ± 0.4  13.3 ± 0.4
[BH3-][O+](C)CC=O>>C[O+]1[BH2-]C(=O)C1.[H][H]  79.7 ± 0.4  17.1 ± 0.4
[BH3-][O+](C)CC=O>>C=C=O.[BH3-][OH+]C  81.6 ± 0.6  11.6 ± 0.4
CS(=O)C/C(CN)=N/O>>C=C(CS(C)=O)N=O.N  37.8 ± 0.6  29.1 ± 0.6
CS(=O)C/C(CN)=N/O>>C[S+](O)/C=C(/CN)[N-]O  52.0 ± 0.6  23.0 ± 0.6
CS(=O)C/C(CN)=N/O>>[CH2-][S+](O)C/C(CN)=N/O  53.3 ± 0.6  29.4 ± 0.7
CS(=O)C/C(CN)=N/O>>C[S+](O)/C=C(\CN)[N-]O  55.2 ± 0.6  19.3 ± 0.6
C=NNCC(O)O>>C=NNCC=O.O  43.8 ± 0.5  13.7 ± 0.5
C=NNCC(O)O>>C#N.NCC(O)O  60.7 ± 0.5  -13.7 ± 0.5
C=NNCC(O)O>>C/N=N/CC(O)O  68.3 ± 0.5  0.5 ± 0.5
C=NNCC(O)O>>C=NN/C=C/O.O  80.5 ± 0.5  22.1 ± 0.5
CC/C(C)=C(\Cl)Br>>CC/C(Cl)=C(\C)Br  92.4 ± 0.6  -2.6 ± 0.5
CCN1NC(Cl)CS1>>CCN1N=CCS1.Cl  22.6 ± 0.6  6.9 ± 0.6
CCN1NC(Cl)CS1>>CC[NH+]1NC=CS1.[Cl-]  62.5 ± 0.6  26.4 ± 0.6
O/N=C/Cc1ccc(Cl)cc1>>[O-]/[NH+]=C/Cc1ccc(Cl)cc1  58.0 ± 0.8  12.5 ± 0.8
O/N=C/Cc1ccc(Cl)cc1>>N#CCc1ccc(Cl)cc1.O  62.1 ± 0.8  -30.9 ± 0.8
O/N=C/Cc1ccc(Cl)cc1>>O/N=C/[C@H]1[C@@H]2C=C(Cl)C=C[C@@H]21  73.9 ± 2.1  34.9 ± 0.8
O/N=C/Cc1ccc(Cl)cc1>>O=N[C@@H]1C[C@]12C=CC(Cl)=CC2  86.5 ± 0.8  53.2 ± 0.8